Loss of carbon dioxide: 6 computed examples (electronic energies, gas phase; closed-shell steps only; from a machine-learned potential, ±3 kJ/mol)

(barrier; kJ/mol)
C=CC1=NOC(=O)ONC1 → C=C/C(=C/N)N=O.O=C=O: 272
O=C(O)/C=C\CCl → C=CCCl.O=C=O: 302
CC(O[SiH3])C(=O)O → CCO[SiH3].O=C=O: 328
C=Cc1oc(=O)sc1C → C=CC1=C(C)S1.O=C=O: 278
CC1=C(C(=O)O)NCCO1 → CC1=CNCCO1.O=C=O: 242
C[C@@]12OC(=O)O[C@@H]1P2 → CC(=O)C=P.O=C=O: 168